Computed reactions, easiest found (gas phase, no zero-point energy; products apart; closed-shell steps only; ±2 kJ/mol)

# C1CC(C2CC2)N=N1

| product | barrier (kJ/mol) | reaction energy (kJ/mol) |
|---|---|---|
| C1=NN=C(C2CC2)C1.[H][H] | 251 | +99 |
| C1=CC1.C1=NNCC1 | 305 | +215 |
| C1=NN=CC1.C1CC1 | 313 | +76 |
| C=CCN1CCC=N1 | 322 | -9 |